Computed activation energies (gas phase, electronic energies; from a machine-learned potential, ±0.04 eV)

reactant: C=CCS/C=C\c1ccc(F)cc1
product: C=CCC(C=S)c1ccc(F)cc1
barrier: 1.47 eV